Calculated reactions (gas phase, no zero-point energy; relative to separate molecules; from a machine-learned potential, ±0.5 kcal/mol)

Start: C=C(C)C(=O)O.N
1. CC(CN)=C(O)O; barrier 25.9 kcal/mol
2. C=C(C)C(N)(O)O; barrier 42.4 kcal/mol
3. C=C(C)C(N)=O.O; barrier 47.1 kcal/mol
4. CC(C)(N)C(=O)O; barrier 53.9 kcal/mol